Computed reactions and their energies (electronic energies, gas phase; products apart; closed-shell steps only; ±0.7 kcal/mol)

**C=COC(=O)SCCOC**

| product | reaction energy (kcal/mol) | kind |
|---|---|---|
| C=COC.C=COC(O)=S | +27.1 |  |
| C#C.COCCSC(=O)O | +29.4 | loss of acetylene |
| C=COC(=O)SC=C.CO | +20.4 | loss of methanol |
| C=C=O.COCCSC=O | +21.2 | loss of ketene |
| COC1CCOC(=O)SC1 | -11.7 |  |